Addition: 15 computed examples (electronic energies, gas phase; relative to separate molecules; closed-shell steps only; from a machine-learned potential, ±0.8 kcal/mol)

(barrier, reaction energy; kcal/mol)
CSN(O)CN.N#CC1=CNS1>>CSN(O)CNC(=N)C1=CNS1  55  -10
CCO.COS(=O)(=O)OC>>COS(=O)(O)(OC)C(C)O  91  56
C=CCCOS(=O)(=O)OC.CN>>CNCCCCOS(=O)(=O)OC  52  -20
COC(=S)CP.NCC#C[SiH3]>>COC(CP)SC([SiH3])=C=CN  38  -3
COS(=O)(=O)OCCC(=O)O.S>>COS(=O)(=O)OCCC(O)(O)S  42  8
C=C(Br)CCC.NOC(F)C=O>>CCC[C@](C)(Br)NO[C@@H](F)C=O  66  -22
NC1=CPCC1.O=C1[C@H]2C[C@@]12S>>N=C1CCP[C@H]1[C@@]1(O)[C@H]2C[C@]21S  29  -12
COS(=O)(=O)OC.[N-]=[N+]=N>>COS(=O)(O)(N=[N+]=[N-])OC  58  48
C=C(N)C1C=N1.C=NCCCC>>CCC/C=N/CC[C@H](N)[C@H]1C=N1  29  -21
C=CC[SiH3].OC1=NCC1>>[SiH3]CCCOC1=NCC1  52  -15
C/C(N)=C(\N)O.N=C[SiH2]CBr>>CC(=N)C(N)(O)NC[SiH2]CBr  34  -24
C=C(Cl)CSC.NNC(=O)O>>CSC/C(Cl)=C/C(O)(O)NN  68  11
Br.COS(=O)(=O)OC>>COS(O)(OC)OBr  74  68
C#CC(S)CC.S=CCC1=CC1>>CCC(S)/C=C/S/C=C/C1=CC1  24  -41
C=C1C=CN1.C=NN(C)SC>>C=C1N=CC1N(C)N(C)SC  45  -17